Calculated reaction energies (gas phase, electronic energies; products apart; closed-shell steps only)

**CCC1CCC/C(=C/O)O1**
- C/C=C/CCCC(=O)CO: reaction energy 2.2 ± 0.4 kcal/mol
- C/C=C\CCCC(=O)CO: reaction energy 5.0 ± 0.4 kcal/mol
- CC/C=C/CCC(=O)CO: reaction energy 4.0 ± 0.4 kcal/mol
- CC/C=C\CCC(=O)CO: reaction energy 5.0 ± 0.4 kcal/mol
- CC[C@H]1CCC[C@@H](C=O)O1: reaction energy -4.6 ± 0.4 kcal/mol

* * *

**C/C=C1\OS1**
- CC=C=[O+][S-]: reaction energy 30.3 ± 0.4 kcal/mol  (ring opening)

* * *

**FC(F)(F)c1ccncn1**
- [C-]#[N+]/C=C\C(=N)C(F)(F)F: reaction energy 48.0 ± 0.7 kcal/mol
- FC(F)(F)C1=NC=N[C]C1: reaction energy 72.8 ± 0.7 kcal/mol  ([1,2] hydrogen shift)
- FC(F)(F)C1=N[C]N=CC1: reaction energy 76.0 ± 0.7 kcal/mol  ([1,4] hydrogen shift)
- FC(F)(F)C1=C=CN=CN1: reaction energy 57.5 ± 0.7 kcal/mol

* * *

**C/C=C(/CN)CF**
- C=CC(=C)CN.F: reaction energy 9.8 ± 0.5 kcal/mol  (loss of hydrogen fluoride)
- C=C(CN)C(C)F: reaction energy -3.1 ± 0.5 kcal/mol  ([1,3] shift of a group)
- C[C@H]1[C@H](N)[C@@H]1CF: reaction energy 3.9 ± 0.5 kcal/mol
- C=C(CF)C(C)N: reaction energy -0.9 ± 0.5 kcal/mol  ([1,3] shift of a group)
- C=CC(=C)CF.N: reaction energy 12.5 ± 0.5 kcal/mol  (loss of ammonia)
- CCC1(CF)CN1: reaction energy 8.2 ± 0.5 kcal/mol
- C/C=C/CF.C=N: reaction energy 22.5 ± 0.5 kcal/mol
- C=CC(CN)CF: reaction energy 1.6 ± 0.5 kcal/mol  ([1,3] hydrogen shift)

* * *

**OB(O)c1ccnc([SiH3])n1**
- OB(O)C1=NC(=[SiH2])NC=C1: reaction energy 35.3 ± 0.7 kcal/mol  ([1,3] hydrogen shift)
- O[B-](O)=c1ccnc[n+]1=[SiH2]: reaction energy 19.8 ± 0.7 kcal/mol
- OB(O)C1=NC(=[SiH2])N=CC1: reaction energy 41.2 ± 0.7 kcal/mol  ([1,5] hydrogen shift)
- OB1OC12CC=NC([SiH3])=N2: reaction energy 64.8 ± 0.7 kcal/mol
- OB(O)C1=CCN=C2[SiH2]N12: reaction energy 35.5 ± 0.8 kcal/mol

* * *

**CPC1=C(CS)C(C)(N)CC1**
- CP[C@H]1CC[C@@](C)(N)[C@@]12CS2: reaction energy 2.9 ± 0.8 kcal/mol
- CPC1=CCC(C)=C1CS.N: reaction energy 12.6 ± 0.8 kcal/mol  (loss of ammonia)
- C.CPC1=CCC(N)=C1CS: reaction energy 14.7 ± 0.8 kcal/mol  (loss of methane)
- CP[C@H]1CC[C@]2(C)N[C@]12CS: reaction energy 11.1 ± 0.8 kcal/mol
- CC/C(PC)=C(/CS)C(C)=N: reaction energy 15.0 ± 0.8 kcal/mol

* * *

**CC1=C(Br)C(O)(C=N)OC1**
- C/C(CO)=C(\Br)C(=O)C=N: reaction energy 11.3 ± 0.7 kcal/mol
- C#N.CC1COC(O)=C1Br: reaction energy 14.0 ± 0.7 kcal/mol  (loss of hydrogen cyanide)
- Cc1coc(C=N)c1Br.O: reaction energy 1.4 ± 0.7 kcal/mol  (loss of water)
- C[C@H]1CO[C@]2(C=N)O[C@]12Br: reaction energy 16.1 ± 0.7 kcal/mol
- C/C(=C\Br)COC(=O)C=N: reaction energy -1.5 ± 0.7 kcal/mol
- C=N.CC1=C(Br)C(=O)OC1: reaction energy 4.0 ± 0.7 kcal/mol

* * *

**CS(=O)c1ccnc(Cl)n1**
- [CH2-][S+](O)c1ccnc(Cl)n1: reaction energy 30.3 ± 0.7 kcal/mol  ([1,3] hydrogen shift)
- C=S.O=c1ccnc(Cl)[nH]1: reaction energy -0.4 ± 0.7 kcal/mol
- C=S=O.ClC1N=C=CC=N1: reaction energy 84.2 ± 0.7 kcal/mol
- C[s+]1on2cc[c-]1nc2Cl: reaction energy 114.1 ± 0.7 kcal/mol  (ring closure (ring of 6))

* * *

**CO[C@H]1C[C@@H](N(C)O)O1**
- COC(O)C/C=[N+](/C)[O-]: reaction energy -11.3 ± 0.6 kcal/mol
- C=CN(C)O.COC=O: reaction energy -3.2 ± 0.6 kcal/mol  (retro-[2+2] cycloaddition)
- C=COC.CN(O)C=O: reaction energy -0.2 ± 0.6 kcal/mol  (retro-[2+2] cycloaddition)
- C/N=C1\CC(OC)O1.O: reaction energy -29.8 ± 0.6 kcal/mol  (loss of water)

* * *

**C=Cc1nccc(Br)n1**
- C=C=C1N=C(Br)C=CN1: reaction energy 41.1 ± 0.6 kcal/mol  ([1,3] hydrogen shift)
- C=CC1=NC(Br)=C[C]N1: reaction energy 42.1 ± 0.6 kcal/mol  (hydrogen shift)
- C=C=C=N/C=C\C(=N)Br: reaction energy 68.6 ± 0.6 kcal/mol
- C=CC1=NC=C=C(Br)N1: reaction energy 57.2 ± 0.6 kcal/mol
- C/C=C1\N=C=CC(Br)=N1: reaction energy 63.9 ± 2.1 kcal/mol  ([1,5] hydrogen shift)

* * *

**CC/N=C(\CCl)OC(=O)OC**
- C=C(/N=C/C)OC(=O)OC.Cl: reaction energy 14.2 ± 0.8 kcal/mol  (loss of hydrogen chloride)
- C=C(/N=C\C)OC(=O)OC.Cl: reaction energy 16.1 ± 0.8 kcal/mol  (loss of hydrogen chloride)
- C=C.COC(=O)OC(=N)CCl: reaction energy 18.2 ± 0.8 kcal/mol  (loss of ethylene)
- C.C=N/C(=C/Cl)OC(=O)OC: reaction energy 23.3 ± 0.8 kcal/mol  (loss of methane)
- C.C=N/C(=C\Cl)OC(=O)OC: reaction energy 25.6 ± 0.8 kcal/mol  (loss of methane)
- C=O.CC/N=C(\CCl)O[C]O: reaction energy 69.8 ± 0.8 kcal/mol  (loss of formaldehyde)

* * *

**C[C@]1(CCl)[C@@H](O)N1F**
- C/C(CCl)=N/C=O.F: reaction energy -54.8 ± 0.6 kcal/mol  (loss of hydrogen fluoride)
- CC1(CCl)N=C1O.F: reaction energy -28.9 ± 0.6 kcal/mol  (loss of hydrogen fluoride)